Lowest calculated barriers found (electronic energies, gas phase; reactants and products apart; ±0.02 eV)

BO.C=C=CCCl

| product | barrier (eV) | reaction energy (eV) |
|---|---|---|
| OBC/C=C\CCl | 0.65 | -2.04 |
| C=CC(BO)CCl | 0.66 | -1.91 |
| C=C(BO)CCCl | 0.76 | -2.13 |
| C/C(BO)=C\CCl | 0.79 | -2.05 |

---

BO.C=C=CC=C

| product | barrier (eV) | reaction energy (eV) |
|---|---|---|
| C=C/C=C\CBO | 0.62 | -2.04 |
| C=C=CCCBO | 0.67 | -1.29 |
| C=CC(BO)C=C | 0.80 | -1.73 |
| C=C(BO)/C=C\C | 1.12 | -2.03 |
| BOC(C)C=C=C | 2.17 | -0.58 |
| BOCCC=C=C | 2.51 | -0.48 |

---

BO.C=C=COC(F)(F)F

| product | barrier (eV) | reaction energy (eV) |
|---|---|---|
| OBC/C=C/OC(F)(F)F | 0.59 | -2.16 |
| C=CC(BO)OC(F)(F)F | 0.71 | -2.04 |
| C=C(BO)COC(F)(F)F | 0.73 | -2.28 |
| C=C=C.OBOC(F)(F)F | 2.08 | -2.26 |
| BOC(=C)COC(F)(F)F | 2.38 | -1.34 |

---

BO.C=C=C[N+](=O)[O-]

| product | barrier (eV) | reaction energy (eV) |
|---|---|---|
| C=CC(BO)[N+](=O)[O-] | 0.71 | -2.16 |
| BO/C(C)=C/[N+](=O)[O-] | 2.38 | -1.27 |